[3,3] sigmatropic shift, calculated (gas phase, electronic energies; closed-shell steps only; ±0.7 kcal/mol)

reaction energy in kcal/mol
- C=CN(C)CC#CCC → C=C=C(CC)C/C=N\C: -5
- C#CC(CS)(N=C=N)SC → CSC(=C=CNC#N)CS: -9
- C=COC1(O)C=C1 → O=CCC1C=C1O: -15
- C=CNO/C(C)=C/N=C → C=NC(CC=N)C(C)=O: -51
- C/C=C/CN(CN)C(C)=O → C=CC(C)O/C(C)=N\CN: 20
- N#CCC([O-])c1ccc(F)cc1 → C=C=NC1C=C(F)C=C/C1=C\[O-]: 34
- C=NOC(C)(O)C(=O)C=N → C/C(O)=C(\C=N)OCN=O: 23
- C=NCC1CC1=C → C=NCCC1=CC1: 13
- C=C1OCC1(O)C(Cl)=C=CC → CC(C#CCl)CC1=C(O)CO1: 16
- C=C(O)ONC(=C/F)/N=C\C → C/C=N\C(=N)C(F)CC(=O)O: -79
- C=C1[C@H](N)[C@@H]1OC(C)=O → CC(=O)OCC1=CC1N: 9
- C=C(O)[SiH2]C/N=C(/ON)SC → C=NC(CC(O)=[SiH2])(ON)SC: 38